Loss of ethylene: 6 computed examples (electronic energies, gas phase; closed-shell steps only; machine-learned potential, ±3 kJ/mol)

(barrier; kJ/mol)
CC[C@]1(S)S[C@@H](SC)C1=O → C=C.CSC1SC(S)=C1O: 283
C=CC(C)(O)CC(C)=S → C=C.CC(=O)CC(C)=S: 384
CC/N=C(\CO)N(N)PO → C=C.N=C(CO)N(N)PO: 308
C=C(C)C(C)(Cl)CC → C=C.CC(C)=C(C)Cl: 249
CCC/C(C)=C(/O)C(C)=O → C=C.C=C(C)C(O)C(C)=O: 275
C=C(C)/C(O)=C(/CC)NCC → C=C.C=C(C)C(O)C(=N)CC: 237